Calculated start, saddle point and product (gas phase, no zero-point energy; ±0.02 eV)

CC/C(CF)=N/CO → C=O.CCC(=N)CF (loss of formaldehyde)

18
reactant, positions in Å
C 1.73 -1.56 -0.52
C 1.34 -0.15 -0.92
C 0.11 0.36 -0.22
C -0.37 1.74 -0.58
F 0.46 2.34 -1.50
N -0.50 -0.36 0.64
C -1.69 0.15 1.27
O -2.09 -0.73 2.29
H 2.61 -1.88 -1.07
H 0.92 -2.26 -0.73
H 1.94 -1.63 0.55
H 2.15 0.55 -0.72
H 1.16 -0.09 -1.99
H -0.40 2.37 0.31
H -1.37 1.69 -1.00
H -1.53 1.12 1.73
H -2.49 0.24 0.52
H -1.72 -1.58 2.06

18
transition state, 1.91 eV above the reactant
C 1.57 -1.66 -0.24
C 1.37 -0.22 -0.70
C 0.05 0.36 -0.32
C -0.25 1.79 -0.68
F 0.68 2.27 -1.57
N -0.82 -0.30 0.34
C -2.00 0.16 1.20
O -1.76 -0.73 2.19
H 2.55 -2.01 -0.56
H 0.81 -2.32 -0.66
H 1.52 -1.73 0.85
H 2.14 0.44 -0.30
H 1.46 -0.14 -1.79
H -0.22 2.40 0.23
H -1.24 1.88 -1.13
H -1.87 1.22 1.46
H -2.92 0.02 0.61
H -0.81 -1.12 1.18

18
product, 0.51 eV relative to the reactant
C 1.70 -1.66 -0.15
C 1.58 -0.24 -0.67
C 0.21 0.36 -0.53
C 0.06 1.79 -0.97
F 0.81 2.04 -2.12
N -0.83 -0.19 -0.04
C -2.88 0.19 1.90
O -2.51 -0.47 2.84
H 2.72 -2.02 -0.28
H 1.04 -2.34 -0.69
H 1.46 -1.72 0.91
H 2.29 0.42 -0.16
H 1.86 -0.19 -1.73
H 0.44 2.46 -0.19
H -0.98 2.01 -1.18
H -2.60 1.24 1.79
H -3.51 -0.23 1.10
H -0.62 -1.13 0.29

Bond lengths, start to saddle to product (Å; atoms in order): N6–C7 1.44, 1.53, 2.85; O8–H18 0.96, 1.44, 3.24; N6–H18 2.24, 1.17, 1.02